Computed reactions and their energies (electronic energies, gas phase; reactants and products apart; closed-shell steps only)

CCC(C)C(N)N

| product | reaction energy (kcal/mol) | kind |
|---|---|---|
| CCC(C)C=N.N | 12 ± 1 | loss of ammonia |
| CC/C(C)=C\N.N | 13 ± 1 | loss of ammonia |
| CC[C-](C)C(N)[NH3+] | 72 ± 1 | [1,3] hydrogen shift |
| CC/C(C)=C/N.N | 13 ± 1 | loss of ammonia |
| CCCC.N=CN | 9 ± 1 |  |
| CC[C@H](N)[C@H](C)N | 1 ± 1 |  |


C=C[C@](S)(CN)[C@H](S)NC

| product | reaction energy (kcal/mol) | kind |
|---|---|---|
| C=C[C@](S)(CN)[C@H]([S-])[NH2+]C | 11 ± 1 | [1,3] hydrogen shift |
| C=C/C(=C/N)C(S)NC.S | 9 ± 1 | loss of hydrogen sulfide |


C=CS

| product | reaction energy (kcal/mol) | kind |
|---|---|---|
| CC=S | -3 ± 1 |  |
| C1CS1 | -2 ± 1 |  |
| C#C.S | 35 ± 1 | loss of hydrogen sulfide |
| C=C=S.[H][H] | 34 ± 1 | loss of hydrogen |


CNCBr.O=C(Br)NON1OO1

| product | reaction energy (kcal/mol) | kind |
|---|---|---|
| C[NH+]([O-])CBr.O=NONC(=O)Br | -50 ± 1 |  |
| Br.CN(CBr)C(=O)NON1OO1 | -8 ± 1 |  |
| CN(CBr)C(O)(Br)NON1OO1 | -4 ± 1 | addition |


CB1NOC1N=N

| product | reaction energy (kcal/mol) | kind |
|---|---|---|
| C[B-]1(C=[N+]=N)NO1 | 16 ± 2 | [1,2] shift of a group |
| CB=NO/C=N\N | 2 ± 1 |  |
| CB=N.N=NC=O | -31 ± 1 | retro-[2+2] cycloaddition |
| C=[B-]1NOC1N=[NH2+] | 48 ± 2 | [1,5] hydrogen shift |


O=C1COC([BH2-]O)=[O+]1

| product | reaction energy (kcal/mol) | kind |
|---|---|---|
| C=O.[C-]#[O+].[O+]#C[BH2-]O | 11 ± 1 |  |
| O[BH2-]c1occ(O)[o+]1 | 15 ± 1 | [1,3] hydrogen shift |


CCC([SiH3])/C(O)=C/N(O)S

| product | reaction energy (kcal/mol) | kind |
|---|---|---|
| CCC([SiH3])C(=O)/C=N/S.O | -37 ± 1 | loss of water |
| CCC([SiH3])C(=O)/C=N/O.S | -12 ± 1 | loss of hydrogen sulfide |
| CCC([SiH3])C(=O)/C=N\O.S | -9 ± 1 | loss of hydrogen sulfide |
| C=C.O/C(=C\[SiH3])CN(O)S | 25 ± 1 | loss of ethylene |


C=C[C@H]1P[C@H]([SiH2]C)S1

| product | reaction energy (kcal/mol) | kind |
|---|---|---|
| C=CC=[PH]1SC1[SiH2]C | 20 ± 1 | [1,2] shift of a group |
| C/C=C\SC(=P)[SiH2]C | 2 ± 1 |  |


C1CN2ON=C12

| product | reaction energy (kcal/mol) | kind |
|---|---|---|
| O=NC1=NCC1 | -43 ± 2 | ring opening |
| N#CCCN=O | -72 ± 1 |  |
| C=C=NON=C | -17 ± 1 |  |


NN1C(F)=C1F

| product | reaction energy (kcal/mol) | kind |
|---|---|---|
| N/N=C(\F)[C]F | -26 ± 1 | ring opening |
| NC1(F)N=C1F | -75 ± 1 | [1,3] shift of a group |
| N=[N+]1[C-](F)C1F | -15 ± 1 | [1,3] hydrogen shift |


C/C=C(\Cl)CSC

| product | reaction energy (kcal/mol) | kind |
|---|---|---|
| C=C(Cl)CC.C=S | 28 ± 1 |  |
| CC=C=CSC.Cl | 30 ± 1 | loss of hydrogen chloride |
| C/C=C\C(Cl)SC | 3 ± 1 |  |
| C[C@H]1CSC[C@@H]1Cl | -19 ± 1 |  |


C[C@@]12C[C@@]1(N)C2.O=C(Br)CF

| product | reaction energy (kcal/mol) | kind |
|---|---|---|
| C[C@@]12C[C@@]1(N[C@](O)(Br)CF)C2 | -11 ± 1 | addition |
| C[C@@]12C[C@]1(N[C@](O)(Br)CF)C2 | -8 ± 1 | addition |